Calculated reactions, lowest barriers found (electronic energies, gas phase; products apart; closed-shell steps only; machine-learned potential)

product, barrier, reaction energy (kcal/mol)

# C=COC(N)(O)CS
C=CO.NC(=O)CS	28.3 ± 0.6	-3.3 ± 0.6
CC=O.N=C(O)CS	29.7 ± 0.6	-0.8 ± 0.6
C=COC(=O)CS.N	36.7 ± 0.6	0.2 ± 0.6
C=COC(=N)CS.O	51.1 ± 0.6	11.5 ± 0.6
# COCC1=NOCC1(C)OC
COCC(=N)C1(C)COCO1	64.1 ± 2.1	-31.0 ± 0.8
CO/C=C1/NOCC1(C)OC	74.2 ± 0.8	15.6 ± 0.8
# O=C1PCC1=S
O=C1P2CC12S	46.6 ± 0.5	2.6 ± 0.4
OC1=PCC1=S	63.5 ± 0.5	-2.4 ± 0.4
O=C1PC=C1S	64.2 ± 0.5	-2.6 ± 0.4
# CCC(SC)=C(C)C
C.C=C(C)C(=S)CC	67.8 ± 0.6	13.1 ± 0.6
C.C=C(C)C(=C)SC	82.5 ± 0.6	17.8 ± 0.6
CSC1(C(C)C)CC1	87.1 ± 2.1	7.2 ± 0.6
CC/C(C)=C(/C)SC	109.8 ± 2.1	0.2 ± 0.6
# S=C1OCCC1CCl
C=C1CCOC1=S.Cl	61.4 ± 0.6	17.4 ± 0.6
SC1=C(CCl)CCO1	65.4 ± 0.6	13.1 ± 0.6
S=C1CC(Cl)CCO1	76.4 ± 0.6	3.2 ± 0.6
C=CC(CCl)C(O)=S	79.0 ± 0.6	9.9 ± 0.6
O=CCC(C=S)CCl	82.7 ± 0.6	16.9 ± 0.6
OCCC(=C=S)CCl	82.8 ± 0.6	27.3 ± 0.6
S=C1OCCCC1Cl	91.7 ± 0.6	6.0 ± 0.6
# CCOC(=N)N1CBN(C)S1
C=C.CN1BCN(C(N)=O)S1	43.6 ± 0.8	1.4 ± 0.8
CCO.CN1BCN(C#N)S1	69.4 ± 0.8	23.2 ± 0.8
C=C.CN1BCN(C(=N)O)S1	70.7 ± 0.8	17.5 ± 0.8